Isomers by computed energy, kJ/mol (gas phase, no zero-point energy; best shapes found; from a machine-learned potential)

isomer,energy
C=C(C#N)C#CC,0
C=C=C=C(C)C#N,36 ± 2
CC(C#N)=C1C=C1,85 ± 2
[C-]#[N+]C(C)=C=C=C,131 ± 2
CC(=C=N)C1=C=C1,256 ± 2

isomer,energy
COC(C)(F)c1conc1S,0
COC(C)(F)c1co[nH]c1=S,25 ± 3
COC(C)(F)/C(C=O)=C1/NS1,69 ± 3

isomer,energy
C=C=CN1BCC1,0
BCCN=C=C=C,182 ± 2
[BH3-]CC=[N+]=C=C=C,274 ± 2

isomer,energy
CC#CC(O)ON,0
CC(O)=C=CON,13 ± 2
C/C=C1/OC1ON,32 ± 2

isomer,energy
C#C[C@@]1(O)CCO[C@@H]1C,0
C=C1O[C@@]12CCO[C@@H]2C,6 ± 2
C#CC(=O)C(C)OCC,30 ± 2
C#CC(=O)CCOCC,38 ± 2
C=C=C(O)CCOC=C,61 ± 2

isomer,energy
CC1(C)PC(=O)CN1N,0
CC1(C)C(PO)=CN1N,54 ± 3
CC(C)C1(CN=N)OP1,64 ± 3
CC1(C)N(N)CC12OP2,102 ± 3
CN(N)C(C)(C)C1=PO1,177 ± 3